Computed reactions, easiest found (electronic energies, gas phase; products apart; from a machine-learned potential, ±2 kJ/mol)

product, barrier, reaction energy (kJ/mol)

Reactions of NC(O)(S)C=C=O
NC(=O)C=C=O.S	107	-42  (loss of hydrogen sulfide)
N/C(S)=C/C(=O)O	111	-119  ([1,3] shift of a group)
[NH3+]C(O)([S-])C=C=O	134	65  ([1,3] hydrogen shift)
N=C(O)C=C=O.S	139	7  (loss of hydrogen sulfide)
C=C=O.NC(O)=S	171	-23  (loss of ketene)
N=C(S)C=C=O.O	217	26  (loss of water)